Calculated reactions, lowest barriers found (electronic energies, gas phase; relative to separate molecules; products apart, ions in contact)

Reactant: C/N=C/C(F)(F)F.C=CN(C)C
Product: C=NC(CCN(C)C)C(F)(F)F
Barrier: 27.9 ± 0.9 kcal/mol
Reaction energy: -23.9 ± 0.8 kcal/mol

Reactant: C/N=C/C(F)(F)F.C=CN(C)C
Product: C=C[N+](=C)C.C[N-]C=C(F)F.F
Barrier: 80.4 ± 2.2 kcal/mol
Reaction energy: 65.9 ± 2.2 kcal/mol

Reactant: C/N=C/C(F)(F)F.C=CN(C)C
Product: C=C(C(NC)C(F)(F)F)N(C)C
Barrier: 89.2 ± 0.8 kcal/mol
Reaction energy: -19.7 ± 0.8 kcal/mol

Reactant: C=CN(C)C.C=NCCF
Product: CN(C)CCC/N=C/CF
Barrier: 32.8 ± 0.7 kcal/mol
Reaction energy: -20.6 ± 0.7 kcal/mol

Reactant: C=CN(C)C.C=NCCF
Product: CC(C/N=C/CF)N(C)C
Barrier: 36.6 ± 0.8 kcal/mol
Reaction energy: -20.4 ± 0.7 kcal/mol

Reactant: C=CN(C)C.C=NCCF
Product: C=CN(C)CCNCCF
Barrier: 84.2 ± 0.7 kcal/mol
Reaction energy: -19.1 ± 0.7 kcal/mol

Reactant: C=NCN.CC(=O)O
Product: CC(=O)OCNCN
Barrier: 11.1 ± 0.6 kcal/mol
Reaction energy: -15.4 ± 0.6 kcal/mol

Reactant: C=NCN.CC(=O)O
Product: C=C(O)OCNCN
Barrier: 37.1 ± 0.6 kcal/mol
Reaction energy: 12.6 ± 0.6 kcal/mol

Reactant: C=NCN.CC(=O)O
Product: CC(O)(O)C/N=C/N
Barrier: 46.1 ± 0.6 kcal/mol
Reaction energy: -13.6 ± 0.6 kcal/mol

Reactant: C=NCC(=O)OC.CC(=O)O
Product: C=NCC(O)(OC)OC(C)=O
Barrier: 13.8 ± 0.8 kcal/mol
Reaction energy: 1.4 ± 0.8 kcal/mol

Reactant: C=NCC(=O)OC.CC(=O)O
Product: C=C(O)OCNCC(=O)OC
Barrier: 35.4 ± 0.8 kcal/mol
Reaction energy: 8.1 ± 0.8 kcal/mol

Reactant: C=NCC(=O)OC.CC(=O)O
Product: COC(=O)/C=N\CC(C)(O)O
Barrier: 41.5 ± 0.8 kcal/mol
Reaction energy: -1.8 ± 0.8 kcal/mol

Reactant: C=NCC(=O)OC.CC(=O)O
Product: COC(=O)/C=N/CC(C)(O)O
Barrier: 42.1 ± 0.8 kcal/mol
Reaction energy: -3.6 ± 0.8 kcal/mol

Reactant: C=NCC(=O)OC.CC(=O)O
Product: COC(=O)/C=N/COC(C)O
Barrier: 50.5 ± 0.8 kcal/mol
Reaction energy: 8.8 ± 0.8 kcal/mol

Reactant: C/N=C\CF.CC(=O)O
Product: CNC(CF)OC(C)=O
Barrier: 6.7 ± 0.6 kcal/mol
Reaction energy: -17.3 ± 0.6 kcal/mol

Reactant: C/N=C\CF.CC(=O)O
Product: C=NC(CF)C(C)(O)O
Barrier: 48.0 ± 0.6 kcal/mol
Reaction energy: -2.9 ± 0.6 kcal/mol

Reactant: C/N=C\CF.CC(=O)O
Product: C=N[C@H](CF)O[C@H](C)O
Barrier: 52.8 ± 0.6 kcal/mol
Reaction energy: 6.5 ± 0.6 kcal/mol

Reactant: C=NCCC#N.CC(=O)O
Product: C=NCCC(=N)OC(C)=O
Barrier: 21.7 ± 0.7 kcal/mol
Reaction energy: -0.3 ± 0.7 kcal/mol

Reactant: C=NCCC#N.CC(=O)O
Product: C=C(O)OCNCCC#N
Barrier: 36.5 ± 0.7 kcal/mol
Reaction energy: 11.7 ± 0.7 kcal/mol

Reactant: C=NCCC#N.CC(=O)O
Product: CC(O)(O)C/N=C/CC#N
Barrier: 47.4 ± 0.7 kcal/mol
Reaction energy: -1.2 ± 0.7 kcal/mol

Reactant: C=NCCC#N.CC(=O)O
Product: CC(O)(O)C/N=C\CC#N
Barrier: 48.4 ± 0.7 kcal/mol
Reaction energy: 0.3 ± 0.7 kcal/mol

Reactant: C/N=C/C1CO1.N
Product: CN[C@H](N)[C@@H]1CO1
Barrier: 47.1 ± 0.5 kcal/mol
Reaction energy: -10.8 ± 0.5 kcal/mol

Reactant: C/N=C/C1CO1.N
Product: CN[C@H](N)[C@H]1CO1
Barrier: 51.9 ± 0.5 kcal/mol
Reaction energy: -10.6 ± 0.5 kcal/mol

Reactant: C=NCOC(C)=O.N
Product: CC1(N)OCNCO1
Barrier: 37.4 ± 0.7 kcal/mol
Reaction energy: -4.5 ± 0.6 kcal/mol

Reactant: C=NCOC(C)=O.N
Product: C=NCO.CC(N)=O
Barrier: 42.4 ± 0.6 kcal/mol
Reaction energy: 3.2 ± 0.6 kcal/mol

Reactant: C=NCOC(C)=O.N
Product: C=NCOC(C)(N)O
Barrier: 44.5 ± 0.6 kcal/mol
Reaction energy: 3.2 ± 0.6 kcal/mol

Reactant: C=NCOC(C)=O.N
Product: C=C(O)OCNCN
Barrier: 48.9 ± 0.6 kcal/mol
Reaction energy: 12.1 ± 0.6 kcal/mol